Computed reactions and their energies (gas phase, electronic energies; products apart, ions in contact; from a machine-learned potential)

C[C@@H]1CSC(C)(C)[C@:1]1([CH3:2])[Cl:3]>>CC1CSC(C)(C)[C:1]1=[CH2:2].[ClH:3]
broken C1–Cl3, C2–H4; formed Cl3–H4
energy change +19.7 ± 0.7 kcal/mol

CC1(C)SC[C@@H:1](C)[C@@:2]1(C)[Cl:3]>>CC1(C)SC[C@@:1](C)([Cl:3])[C@H:2]1C
broken C1–H4, C2–Cl3; formed C1–Cl3, C2–H4
energy change +0.1 ± 0.7 kcal/mol

C[C@@H]1C[S:1][C:2](C)([CH3:3])[C@]1(C)Cl>>C[C@H](C[SH:1])[C@@](C)(Cl)[C:2](C)=[CH2:3]
broken S1–C2, C3–H4; formed S1–H4
energy change +20.3 ± 0.7 kcal/mol

CC1(C)[S:2]C[C@@H:1](C)[C@@:3]1(C)[Cl:4]>>CC1(C)[SH+:2]C[C:1](C)=[C:3]1C.[Cl-:4]
broken C1–H5, C3–Cl4; formed S2–H5
energy change +37.5 ± 0.7 kcal/mol

C[C@H]1[C@@](C)(Cl)[C:3](C)(C)[S:2][CH2:1]1>>C[C@@H]([C@@](C)(Cl)[CH:3](C)C)[CH:1]=[S:2]
broken C1–H4, S2–C3; formed C3–H4
energy change +19.2 ± 0.7 kcal/mol

---

CO[C@@:1]1([CH3:2])[C@H](F)[C@@:3]1(F)C#[C:4]F>>CO[C:1](C(F)[C:3](F)=C=[CH:4]F)=[CH2:2]
broken C1–C3, C2–H5; formed C4–H5
energy change -28.5 ± 0.8 kcal/mol

CO[C@@]1(C)[C@H:1](F)[C@@:2]1(F)C#[C:3]F>>CO[C@@]1(C)[C@@H:1](F)[C:3](F)=C=[C:2]1F
broken C1–C2; formed C1–C3
energy change -9.0 ± 0.8 kcal/mol

CO[C@@:1]1(C)[C@H:2](F)[C@@:3]1(F)C#[C:4]F>>CO/[C:1](C)=[C:2](/F)[C:3](F)=C=[CH:4]F
broken C1–C3, C2–H5; formed C4–H5
energy change -26.1 ± 0.8 kcal/mol

---

C[C@H]1C=C=C[NH:1][C@@H:2]1[NH2:3]>>CC(C=C=C[NH2:1])[CH:2]=[NH:3]
broken N1–C2, N3–H4; formed N1–H4
energy change -11.5 ± 0.6 kcal/mol

C[C@H]1C=C=C[NH:1][C@@H]1[NH2:2]>>C[C@H]1C=C=C[N-:1][C@@H]1[NH3+:2]
broken N1–H3; formed N2–H3
energy change +30.9 ± 0.6 kcal/mol

C[C@H:1]1C=C=C[NH:2][C@@H]1N>>C[C:1]1=C[C-]=C[NH2+:2]C1N
broken C1–H3; formed N2–H3
energy change +27.6 ± 0.6 kcal/mol

C[C@H]1C=[C:1]=C[NH:2][C@@H]1N>>C[C@H]1C=[CH:1]C=[N:2][C@@H]1N
broken N2–H3; formed C1–H3
energy change -43.6 ± 0.6 kcal/mol

---

C[C@@H]1CC(=[C:1]=O)[C@:2]12C[O:3]2>>CC1CC2=[C:2]1C[O:3][C:1]2=O
broken C2–O3; formed C1–O3
energy change -29.4 ± 0.4 kcal/mol

C[C@@H]1CC(=[C:1]=O)[C@:2]12[CH2:3][O:4]2>>CC1CC([CH:1]=O)=[C:2]1[CH:3]=[O:4]
broken C2–O4, C3–H5; formed C1–H5
energy change -23.3 ± 0.4 kcal/mol

C[C@@H]1C[C:1](=C=O)[C@:2]12[CH2:3][O:4]2>>CC1C[C:1](=C=O)[CH2:3][C:2]1=[O:4]
broken C1–C2, C3–O4; formed C1–C3
energy change -46.9 ± 0.4 kcal/mol

C[C@@H:1]1CC(=C=O)[C@:2]12C[O:3]2>>C[C:1]1=[C:2](C[OH:3])C(=C=O)C1
broken C1–H4, C2–O3; formed O3–H4
energy change -9.0 ± 0.4 kcal/mol

C[C@@H:1]1[CH2:2][C:3](=C=O)[C@:4]12CO2>>C[CH:1]=[CH2:2].O=C=[C:3]=[C:4]1CO1
broken C1–C4, C2–C3
energy change +33.5 ± 0.4 kcal/mol